Calculated reactions, lowest barriers found (electronic energies, gas phase; products apart; ±0.03 eV)

reactant: C[C@H](C[C@@H](C)O)C(N)=O
product: C[C@@H]1C[C@@H](C)C(=O)O1.N
barrier: 2.11 eV
reaction energy: 0.28 eV

reactant: C[C@H](C[C@@H](C)O)C(N)=O
product: C[C@H](C[C@@H](C)O)C(=N)O
barrier: 2.16 eV
reaction energy: 0.64 eV

reactant: C[C@H](C[C@@H](C)O)C(N)=O
product: C/C=C/C(C)C(N)=O.O
barrier: 3.27 eV
reaction energy: 0.66 eV

reactant: C[C@H](C[C@@H](C)O)C(N)=O
product: C[C@@H]1C[C@H](O)C[C@]1(N)O
barrier: 3.58 eV
reaction energy: 0.61 eV

reactant: C[C@H](C[C@@H](C)O)C(N)=O
product: CC(=C=O)CC(C)O.N
barrier: 3.69 eV
reaction energy: 1.73 eV

reactant: C[C@H](C[C@@H](C)O)C(N)=O
product: CCCC(C)O.N=C=O
barrier: 3.90 eV
reaction energy: 0.86 eV

reactant: C[C@H](C[C@@H](C)O)C(N)=O
product: CC(C)C(N)=O.CC=O
barrier: 4.05 eV
reaction energy: 0.70 eV